Computed reactions, easiest found (gas phase, electronic energies; relative to separate molecules; products apart, ions in contact; closed-shell steps only)

reaction, reaction energy, barrier (kcal/mol)
OC1CBCO1.S=[C-]/N=C1\C2O[S+]12 >> O[C@H]1CB(S[CH-]/N=C2\[C@H]3O[S+]23)CO1  -29.0 ± 1.0  15.9 ± 0.9
Cc1nsc(F)c1C.O=C1CSOO1 >> C=C1C(C)=C(F)SN1C1(O)CSOO1  +23.0 ± 1.0  43.5 ± 1.0
CC[C@]1(PO)O[C@H]1C >> CC/C(=[PH+]/[O-])C(C)O  -3.6 ± 0.6  35.2 ± 0.6
CC[C@]1(PO)O[C@H]1C >> CC/C(=P\O)C(C)O  -15.1 ± 0.6  50.2 ± 0.6
CC[C@]1(PO)O[C@H]1C >> CCC(=O)C(C)PO  -26.4 ± 0.6  52.5 ± 0.6
CC[C@]1(PO)O[C@H]1C >> C=CC(O)(CC)PO  -6.9 ± 0.6  62.7 ± 0.6
C[SiH2]/C(=C/C(N)Br)CCO >> C[SiH2]/C(=C/C=[NH2+])CCO.[Br-]  +11.4 ± 0.7  17.4 ± 0.7
C[SiH2]/C(=C/C(N)Br)CCO >> C=C(CC(N)Br)[SiH2]C.C=O  +20.4 ± 0.7  52.5 ± 0.7
C[SiH2]/C(=C/C(N)Br)CCO >> C=C(/C=C(\N)Br)[SiH2]C.CO  +24.8 ± 0.7  78.6 ± 2.1
C=C1O[C@H](O)[C@]1(Cl)C(C)C >> CC(=O)C(Cl)(C=O)C(C)C  -19.3 ± 0.7  43.6 ± 0.7
C=C1O[C@H](O)[C@]1(Cl)C(C)C >> C=C(O)C(Cl)(C=O)C(C)C  -9.7 ± 0.7  44.0 ± 0.7
C=C1O[C@H](O)[C@]1(Cl)C(C)C >> C=C=O.CC(C)/C(Cl)=C\O  +14.6 ± 0.7  51.6 ± 0.7
C=C1O[C@H](O)[C@]1(Cl)C(C)C >> C=C1OC(O)C1=C(C)C.Cl  +14.3 ± 0.7  58.8 ± 0.7
C=C1O[C@H](O)[C@]1(Cl)C(C)C >> C=C=C(Cl)C(C)C.O=CO  +9.5 ± 0.7  64.5 ± 0.7
C=C1O[C@H](O)[C@]1(Cl)C(C)C >> C=C1OC(O)=C1C(C)C.Cl  +25.3 ± 0.7  64.9 ± 0.7
C=C1O[C@H](O)[C@]1(Cl)C(C)C >> C#CC(Cl)(C(C)C)C(O)O  +12.8 ± 0.7  85.9 ± 0.7
CCON(CCC(C)S)SS >> CCO[NH+](CCC(C)S)S[S-]  +20.0 ± 0.8  35.1 ± 0.8
CCON(CCC(C)S)SS >> CCOSN(S)CCC(C)S  -8.9 ± 0.8  56.7 ± 0.8
CCON(CCC(C)S)SS >> C=C.CC(S)CCN(O)SS  +22.3 ± 0.8  72.5 ± 0.8
C#CPOC.SCSCBr >> CO[PH]#CCSCSCBr  +13.9 ± 0.7  46.7 ± 2.1
C#CPOC.SCSCBr >> C=C(POC)SCSCBr  -34.5 ± 0.7  47.9 ± 2.1
C/N=C1/SCN(N)C1=S >> C=N[C@]12SCN(N)[C@H]1S2  +18.9 ± 0.6  68.5 ± 0.6
C/N=C1/SCN(N)C1=S >> C/N=c1/sc[n+](N)[c-]1S  +28.1 ± 0.6  70.9 ± 0.6
C/N=C1/SCN(N)C1=S >> C=[S+]/C(=N/C)C(=S)N[NH-]  +62.6 ± 2.1  119.0 ± 2.1